Lowest calculated barriers found (gas phase, electronic energies; products apart; from a machine-learned potential, ±3 kJ/mol)

# CNC(=O)CC(=O)N=[N+]=[N-]
  CNC(=O)Cc1nnno1   barrier 90 kJ/mol, reaction energy 58 kJ/mol  (ring closure (ring of 5))
  CNC(=O)CN=C=O.N#N   barrier 113 kJ/mol, reaction energy -219 kJ/mol  (loss of nitrogen)
  C/[NH+]=C1/CC([O-])=NO1.N#N   barrier 153 kJ/mol, reaction energy 51 kJ/mol  (loss of nitrogen)
  CNC(=O)C=C=O.[N-]=[N+]=N   barrier 249 kJ/mol, reaction energy 133 kJ/mol
  CNC1(N=[N+]=[N-])CC(=O)O1   barrier 260 kJ/mol, reaction energy 109 kJ/mol


# CC(=O)C1NC(=O)NC1=O
  CC(=O)C1NC(O)=NC1=O   barrier 226 kJ/mol, reaction energy 66 kJ/mol  ([1,3] hydrogen shift)
  C[C@@]1(O)[C@H]2C(=O)NC(=O)N21   barrier 234 kJ/mol, reaction energy 125 kJ/mol
  CC(=O)C1NC(=O)N=C1O   barrier 243 kJ/mol, reaction energy 74 kJ/mol  ([1,3] hydrogen shift)
  CC(=O)C1N=C(O)NC1=O   barrier 245 kJ/mol, reaction energy 75 kJ/mol  ([1,3] hydrogen shift)
  CC(=O)c1[nH]c(=O)[nH]c1O   barrier 306 kJ/mol, reaction energy 38 kJ/mol  ([1,3] hydrogen shift)
  CC(=O)C(N=C=O)C(N)=O   barrier 338 kJ/mol, reaction energy 63 kJ/mol
  CC(=O)C(=C=O)NC(N)=O   barrier 350 kJ/mol, reaction energy 111 kJ/mol


# C#CC1NC(=O)NC1=O
  C#CC1NC(O)=NC1=O   barrier 229 kJ/mol, reaction energy 72 kJ/mol  ([1,3] hydrogen shift)
  C#CC1NC(=O)N=C1O   barrier 241 kJ/mol, reaction energy 66 kJ/mol  ([1,3] hydrogen shift)
  N=C1NC(=O)C=C=CO1   barrier 326 kJ/mol, reaction energy 165 kJ/mol  ([3,3] sigmatropic shift)
  C=C=CNC(=O)N=C=O   barrier 344 kJ/mol, reaction energy 40 kJ/mol
  C#CC(N=C=O)C(N)=O   barrier 347 kJ/mol, reaction energy 66 kJ/mol
  O=c1[nH]c2ccoc2[nH]1   barrier 347 kJ/mol, reaction energy -10 kJ/mol


# O=C1NC(=O)C(OC(F)(F)F)N1
  O=C1C=NC(=O)N1.OC(F)(F)F   barrier 210 kJ/mol, reaction energy 90 kJ/mol
  N=CC(=O)NC(=O)OC(F)(F)F   barrier 212 kJ/mol, reaction energy 80 kJ/mol
  O=C1N=C(O)NC1OC(F)(F)F   barrier 233 kJ/mol, reaction energy 76 kJ/mol  ([1,3] hydrogen shift)
  O=C1NC(O)=NC1OC(F)(F)F   barrier 239 kJ/mol, reaction energy 72 kJ/mol  ([1,3] hydrogen shift)
  O=C1N=C(O)C(OC(F)(F)F)N1   barrier 246 kJ/mol, reaction energy 66 kJ/mol  ([1,3] hydrogen shift)
  O=c1[nH]c(O)c(OC(F)(F)F)[nH]1   barrier 336 kJ/mol, reaction energy 111 kJ/mol  ([1,3] hydrogen shift)
  NC(=O)C(N=C=O)OC(F)(F)F   barrier 354 kJ/mol, reaction energy 62 kJ/mol
  NC(OC(F)(F)F)C(=O)N=C=O   barrier 377 kJ/mol, reaction energy 98 kJ/mol


# O=C1NC(=O)C(CO)N1
  C=O.O=c1[nH]cc(O)[nH]1   barrier 192 kJ/mol, reaction energy 190 kJ/mol  (loss of formaldehyde)
  O=C1NC(O)=NC1CO   barrier 237 kJ/mol, reaction energy 66 kJ/mol  ([1,3] hydrogen shift)
  O=C1N=C(O)C(CO)N1   barrier 247 kJ/mol, reaction energy 73 kJ/mol  ([1,3] hydrogen shift)
  O=C1N[C@@]2(O)N[C@@H]1CO2   barrier 261 kJ/mol, reaction energy 117 kJ/mol
  NC(=O)C1COC(=O)N1   barrier 286 kJ/mol, reaction energy 11 kJ/mol
  NC(=O)C(CO)N=C=O   barrier 332 kJ/mol, reaction energy 63 kJ/mol
  O=c1[nH]c(O)c(CO)[nH]1   barrier 349 kJ/mol, reaction energy 97 kJ/mol  ([1,3] hydrogen shift)
  NC(CO)C(=O)N=C=O   barrier 371 kJ/mol, reaction energy 113 kJ/mol


# CC(=O)CC1NC(=O)NC1=O
  CC(=O)CC1NC(O)=NC1=O   barrier 227 kJ/mol, reaction energy 73 kJ/mol  ([1,3] hydrogen shift)
  C=C(O)CC1NC(=O)NC1=O   barrier 292 kJ/mol, reaction energy 51 kJ/mol  ([1,3] hydrogen shift)
  C=C1C[C@@H]2NC(=O)N[C@@]2(O)O1   barrier 324 kJ/mol, reaction energy 177 kJ/mol
  CC(=O)CC(N=C=O)C(N)=O   barrier 350 kJ/mol, reaction energy 68 kJ/mol
  CC(=O)CC(N)C(=O)N=C=O   barrier 366 kJ/mol, reaction energy 114 kJ/mol
  CC(=O)CC(=C=O)NC(N)=O   barrier 396 kJ/mol, reaction energy 165 kJ/mol
  CC(C)=O.O=C1C=NC(=O)N1   barrier 453 kJ/mol, reaction energy 153 kJ/mol  (loss of acetone)